Computed reactions, easiest found (gas phase, no zero-point energy; relative to separate molecules; closed-shell steps only; ±9 kJ/mol)

{
 "reactant": "Br[C@@H]1S[C@@H]2C[C@H]12.CS/C(Cl)=C/O",
 "reactions_kj_mol": [
  {
   "product": "C/[S+]=C(\\Cl)[C@H](O)[C@@H]1C[C@@H]1[C@@H]([S-])Br",
   "barrier": 282,
   "reaction_energy": 106
  }
 ]
}